Isomers, calculated energies in eV (gas phase, electronic energies; best shapes found)

isomer,energy
C=C1CNNC1C,0.00
C=CC(=C)CNN,0.60 ± 0.02
NNCC1=CCC1,0.97 ± 0.02

---

isomer,energy
CN(C)COC(=O)/C=C\C(F)F,0.00
CN(C)COC(=O)C1CC1(F)F,0.58 ± 0.04
CN(C)CO/C(O)=C/C=C(F)F,1.14 ± 0.04
CN(C)COC1=CC(C(F)F)O1,1.60 ± 0.04

---

isomer,energy
CC#CN(CC=N)N=O,0.00
C=CNC(C)=C=NN=O,0.09 ± 0.03
CC1[C]N(N=O)CC=N1,0.32 ± 0.03
CC#CNC/C=N\N=O,0.50 ± 0.03
C=C=C=[N+](CC=N)N[O-],2.09 ± 0.09

---

isomer,energy
N#C/C=C(/O)C(=O)C#N,0.00
N#CCC(=O)C(=O)C#N,0.01 ± 0.03
N#CC(=O)C(=O)C=C=N,0.64 ± 0.03
N#C/C=C1/OC1(O)C#N,1.36 ± 0.03